Lowest calculated barriers found (gas phase, electronic energies; relative to separate molecules; products apart, ions in contact; closed-shell steps only)

**C#CON(C=C)C(C)C=C**
* C=CC(C)N(C=C)C=C=O, barrier 14 ± 1 kcal/mol, ΔE = -64 ± 1 kcal/mol
* C=C/N=C(\C)C=C.C=C=O, barrier 16 ± 1 kcal/mol, ΔE = -62 ± 1 kcal/mol
* C#CO/N=C/CC/C=C/C, barrier 33 ± 1 kcal/mol, ΔE = -15 ± 1 kcal/mol
* C=CC(C)[N+]1(C=C)C=[C-]O1, barrier 50 ± 1 kcal/mol, ΔE = +38 ± 1 kcal/mol

**CC(S)C#CF.CCC(Cl)=C=O**
* C/C=C(\Cl)C(=O)/C(=C/F)C(C)S, barrier 29 ± 1 kcal/mol, ΔE = -66 ± 1 kcal/mol
* CC[C@@]1(Cl)C(=O)C(F)=C1[C@H](C)S, barrier 31 ± 2 kcal/mol, ΔE = -66 ± 1 kcal/mol
* CC/C(Cl)=C\OC(F)=C=C(C)S, barrier 31 ± 1 kcal/mol, ΔE = -35 ± 1 kcal/mol
* CCC(Cl)(C=O)C(F)=C=C(C)S, barrier 32 ± 1 kcal/mol, ΔE = -49 ± 1 kcal/mol
* CC[C@@H](Cl)C(=O)S[C@@H](C)C#CF, barrier 34 ± 1 kcal/mol, ΔE = -41 ± 1 kcal/mol

**C[C@@H](N)OC[C@@](C)(N)C[SiH2]O**
* CC(N)(CO)C[SiH2]O.CC=N, barrier 60 ± 1 kcal/mol, ΔE = +16 ± 1 kcal/mol
* C[C@@H](N)O[Si@@H](O)CC(C)(C)N, barrier 76 ± 1 kcal/mol, ΔE = -48 ± 1 kcal/mol
* CC(N)(CN)C[SiH2]O.CC=O, barrier 78 ± 1 kcal/mol, ΔE = +8 ± 1 kcal/mol
* CC(C)(N)C[SiH2]O.CC(N)=O, barrier 98 ± 2 kcal/mol, ΔE = -11 ± 1 kcal/mol

**NC1=C(O)CC1N**
* C=C(O)/C(N)=C/N, barrier 25 ± 1 kcal/mol, ΔE = -11 ± 1 kcal/mol
* C=C(O)/C(N)=C\N, barrier 36 ± 1 kcal/mol, ΔE = -11 ± 1 kcal/mol
* N[C@@H]1C(=O)C[C@@H]1N, barrier 65 ± 1 kcal/mol, ΔE = -12 ± 1 kcal/mol
* NC1=CCC1(N)O, barrier 75 ± 1 kcal/mol, ΔE = -4 ± 1 kcal/mol
* CC(N)C(N)=C=O, barrier 77 ± 1 kcal/mol, ΔE = -5 ± 1 kcal/mol
* N=C=C(O)CCN, barrier 94 ± 1 kcal/mol, ΔE = +11 ± 1 kcal/mol

**COP(=O)(CC(O)CBr)OC**
* COP1(O)(OC)CC(CBr)O1, barrier 39 ± 1 kcal/mol, ΔE = +22 ± 1 kcal/mol
* Br.COP(=O)(CCC=O)OC, barrier 64 ± 1 kcal/mol, ΔE = +14 ± 1 kcal/mol
* COP(O)(=CC(O)CBr)OC, barrier 67 ± 1 kcal/mol, ΔE = +39 ± 1 kcal/mol
* COC(CBr)CP(=O)(O)OC, barrier 76 ± 1 kcal/mol, ΔE = 0 ± 1 kcal/mol
* COP(C)(=O)OC.O=CCBr, barrier 95 ± 1 kcal/mol, ΔE = +19 ± 1 kcal/mol

**N=C(C=S)C(=O)S**
* N=C(C=S)C(O)=S, barrier 35 ± 1 kcal/mol, ΔE = +1 ± 1 kcal/mol
* N=CC=S.O=C=S, barrier 72 ± 1 kcal/mol, ΔE = -6 ± 1 kcal/mol

**CC(C)(C)CS(=O)(Cl)=[O+]CO**
* C=[OH+].CC(C)(C)CS(=O)(=O)Cl, barrier 11 ± 1 kcal/mol, ΔE = -1 ± 1 kcal/mol
* C=C(C)C.CS(=O)(Cl)=[O+]CO, barrier 65 ± 1 kcal/mol, ΔE = +22 ± 1 kcal/mol
* CC(C)(C)C=S(O)(Cl)=[O+]CO, barrier 72 ± 1 kcal/mol, ΔE = +40 ± 1 kcal/mol
* C=C(C)C.C=S(=O)(Cl)[OH+]CO, barrier 74 ± 1 kcal/mol, ΔE = +62 ± 1 kcal/mol

**N#C[CH-]CO**
* N#CCC[O-], barrier 26 ± 1 kcal/mol, ΔE = -1 ± 1 kcal/mol
* N=C=CC[O-], barrier 47 ± 1 kcal/mol, ΔE = +34 ± 1 kcal/mol
* N#CC[CH-]O, barrier 67 ± 1 kcal/mol, ΔE = +33 ± 1 kcal/mol

**C=C[C@@]12O[C@H](S)[C@]1(NC)[C@@H]2Cl**
* C/C=C1\O[C@H](S)/C(=N\C)[C@@H]1Cl, barrier 38 ± 1 kcal/mol, ΔE = -36 ± 1 kcal/mol
* C=C[C@]1(O)[C@@H](Cl)[C@]1(C=S)NC, barrier 44 ± 1 kcal/mol, ΔE = -13 ± 1 kcal/mol
* C=CC1=C(NC)C1Cl.O=CS, barrier 70 ± 2 kcal/mol, ΔE = +7 ± 1 kcal/mol

**O=CN1C=CCC1**
* O[C@@H]1[C@@H]2C=CCN12, barrier 67 ± 1 kcal/mol, ΔE = +34 ± 1 kcal/mol
* O=C/N=C/C1CC1, barrier 75 ± 1 kcal/mol, ΔE = +24 ± 1 kcal/mol
* C1=CCN=C1.C=O, barrier 77 ± 1 kcal/mol, ΔE = +35 ± 1 kcal/mol
* C=C/C=C\N=C/O, barrier 82 ± 1 kcal/mol, ΔE = +22 ± 1 kcal/mol
* C/C=C\C=N\C=O, barrier 84 ± 1 kcal/mol, ΔE = +18 ± 1 kcal/mol
* C1=CN=CC1.C=O, barrier 87 ± 1 kcal/mol, ΔE = +37 ± 1 kcal/mol

**C=C(N)/C=C/N.C[SiH]1SC1=S**
* C=C(/C=C/N)[NH2+]C(=S)[SiH](C)[S-], barrier 8 ± 1 kcal/mol, ΔE = -9 ± 1 kcal/mol
* C[Si@@H]1S[C@H]1SCC(=N)/C=C/N, barrier 16 ± 1 kcal/mol, ΔE = -24 ± 1 kcal/mol

**C=C1N=NC(C)N=C1Cl**
* C=C=C(Cl)/N=C\C.N#N, barrier 26 ± 1 kcal/mol, ΔE = -11 ± 1 kcal/mol
* Cc1nnc(C)c(Cl)n1, barrier 52 ± 1 kcal/mol, ΔE = -29 ± 1 kcal/mol
* C[C@@]12C[C@@H](N=N1)N=C2Cl, barrier 79 ± 2 kcal/mol, ΔE = -6 ± 1 kcal/mol